Easiest reactions found, calculated (gas phase, electronic energies; reactants and products apart; closed-shell steps only)

{"reactant": "CC[C@H]1C=C[C@H](C)C1", "reactions_kcal_mol": [{"product": "C=C.CC1CC=CC1", "reaction_energy": 26.8, "barrier": 62.2, "error": 0.3, "type": "loss of ethylene"}]}

{"reactant": "SCOc1ccccc1.c1cc[nH]c1", "reactions_kcal_mol": [{"product": "C1=CC(SCOc2ccccc2)NC1", "reaction_energy": 4.1, "barrier": 30.9, "error": 1.0, "type": "addition"}, {"product": "C1=CNC(SCOc2ccccc2)C1", "reaction_energy": -1.0, "barrier": 36.4, "error": 1.0, "type": "addition"}]}

{"reactant": "CC#CCN=[N+]=[N-]", "reactions_kcal_mol": [{"product": "C=C=C(C)N=[N+]=[N-]", "reaction_energy": -2.2, "barrier": 25.9, "error": 0.5, "type": "[3,3] sigmatropic shift"}, {"product": "CC#CC=N.N#N", "reaction_energy": -53.3, "barrier": 41.9, "error": 2.1, "type": "loss of nitrogen"}, {"product": "CC#C/C=N/N=N", "reaction_energy": 9.2, "barrier": 57.7, "error": 0.5, "type": "[1,4] hydrogen shift"}, {"product": "CC#C/C=N\\N=N", "reaction_energy": 11.1, "barrier": 62.7, "error": 0.7, "type": "[1,4] hydrogen shift"}]}

{"reactant": "C=C=C1CCO/C1=N/O", "reactions_kcal_mol": [{"product": "C=CC1=C(N=O)OCC1", "reaction_energy": 0.0, "barrier": 31.8, "error": 2.1, "type": "[1,5] hydrogen shift"}, {"product": "C=C1[OH+][N-]C2=C1CCO2", "reaction_energy": 33.2, "barrier": 36.1, "error": 0.7, "type": "ring closure (ring of 5)"}, {"product": "C=C=C1CCO/C1=[NH+]/[O-]", "reaction_energy": 12.3, "barrier": 56.6, "error": 0.7, "type": "[1,2] hydrogen shift"}, {"product": "Cc1onc2c1CCO2", "reaction_energy": -34.8, "barrier": 56.8, "error": 0.7}, {"product": "C=C=C1CCOC1N=O", "reaction_energy": 19.1, "barrier": 80.9, "error": 0.6, "type": "[1,3] hydrogen shift"}]}

{"reactant": "CC(=O)O.[N-]=[N+]=NCC(F)(F)F", "reactions_kcal_mol": [{"product": "CC1(O)ON=NN1CC(F)(F)F", "reaction_energy": 15.2, "barrier": 31.3, "error": 0.9, "type": "[3+2] cycloaddition"}, {"product": "CC1(O)N=NN(CC(F)(F)F)O1", "reaction_energy": 29.4, "barrier": 46.6, "error": 0.9, "type": "[3+2] cycloaddition"}, {"product": "CC(=O)O.N#N.N=CC(F)(F)F", "reaction_energy": -48.0, "barrier": 71.7, "error": 0.9, "type": "loss of nitrogen"}]}

{"reactant": "C[C@H]1CO[C@](S)(CCl)C1", "reactions_kcal_mol": [{"product": "CC(CO)CC(=S)CCl", "reaction_energy": 9.3, "barrier": 34.6, "error": 0.6}, {"product": "C[C@H]1CO[C@@](Cl)(CS)C1", "reaction_energy": -4.6, "barrier": 38.5, "error": 0.7}, {"product": "CC1CCC(=S)OC1.Cl", "reaction_energy": 5.8, "barrier": 65.8, "error": 0.6, "type": "loss of hydrogen chloride"}, {"product": "CC(CO)C/C(S)=C/Cl", "reaction_energy": 11.2, "barrier": 66.0, "error": 0.6}, {"product": "CC(CS)CC(=O)CCl", "reaction_energy": -1.1, "barrier": 73.9, "error": 0.6}, {"product": "CC(C)COC(=S)CCl", "reaction_energy": 11.7, "barrier": 75.5, "error": 0.6}, {"product": "C=C(C)CC(O)(S)CCl", "reaction_energy": 8.5, "barrier": 82.8, "error": 0.6}, {"product": "CC1COC(=S)C1.CCl", "reaction_energy": 9.6, "barrier": 86.6, "error": 0.7, "type": "loss of chloromethane"}]}

{"reactant": "C=CC(=C)OC.Fc1ccc(CS)cc1", "reactions_kcal_mol": [{"product": "CO/C(C)=C\\CSCc1ccc(F)cc1", "reaction_energy": -19.7, "barrier": 42.6, "error": 1.1, "type": "addition"}]}

{"reactant": "C/C(C=C=S)=C(\\F)C(C)Cl", "reactions_kcal_mol": [{"product": "CC1=CC(=S)[C@]1(F)[C@H](C)Cl", "reaction_energy": 0.7, "barrier": 28.9, "error": 0.7, "type": "ring closure (ring of 4)"}, {"product": "C/C=C(F)/C(C)=C\\C(=S)Cl", "reaction_energy": -1.8, "barrier": 30.0, "error": 0.7, "type": "[1,5] shift of a group"}, {"product": "C/C=C(\\F)C(C)=C=C=S.Cl", "reaction_energy": 23.4, "barrier": 32.0, "error": 0.7, "type": "loss of hydrogen chloride"}, {"product": "C/C=C(F)\\C(C)=C/C(=S)Cl", "reaction_energy": -1.2, "barrier": 34.9, "error": 0.7, "type": "[1,5] shift of a group"}, {"product": "CC(=C/C=S)/C(F)=C(/C)Cl", "reaction_energy": -1.7, "barrier": 35.2, "error": 0.7, "type": "[1,5] hydrogen shift"}, {"product": "C/C=C(/F)C(C)=C=C=S.Cl", "reaction_energy": 25.1, "barrier": 39.3, "error": 0.7, "type": "loss of hydrogen chloride"}, {"product": "C=C(C=C=S)/C(F)=C\\C.Cl", "reaction_energy": 20.4, "barrier": 48.3, "error": 0.7, "type": "loss of hydrogen chloride"}, {"product": "CC(=S)/C=C(C)\\C(F)=C/Cl", "reaction_energy": 2.0, "barrier": 73.2, "error": 0.7, "type": "[1,5] shift of a group"}]}

{"reactant": "O=CO.[N-]=[N+]=NCc1ccc(Cl)cc1", "reactions_kcal_mol": [{"product": "OC1N=NN(Cc2ccc(Cl)cc2)O1", "reaction_energy": 25.9, "barrier": 42.5, "error": 1.0, "type": "[3+2] cycloaddition"}]}

{"reactant": "C=CCCS.C=[O+][O-]", "reactions_kcal_mol": [{"product": "C=CCCSCOO", "reaction_energy": -50.9, "barrier": -2.7, "error": 0.6, "type": "addition"}, {"product": "SCCC1CCOO1", "reaction_energy": -66.3, "barrier": 0.0, "error": 0.6, "type": "[3+2] cycloaddition"}, {"product": "SCCC1COOC1", "reaction_energy": -63.9, "barrier": 0.8, "error": 0.6, "type": "[3+2] cycloaddition"}, {"product": "C=CCC[SH+]CO[O-]", "reaction_energy": 1.9, "barrier": 5.1, "error": 0.6, "type": "addition"}]}

{"reactant": "CC#CCS.CP(C)C", "reactions_kcal_mol": [{"product": "C.CC#CCSP(C)C", "reaction_energy": -14.0, "barrier": 72.3, "error": 0.6}, {"product": "CC(CP(C)C)[C-]1C[SH+]1", "reaction_energy": 24.3, "barrier": 77.5, "error": 2.1}]}

{"reactant": "C=[O+][O-].FC(F)CS", "reactions_kcal_mol": [{"product": "OOCSCC(F)F", "reaction_energy": -52.0, "barrier": -3.7, "error": 0.6, "type": "addition"}, {"product": "C=O.O=[SH]CC(F)F", "reaction_energy": -67.7, "barrier": 9.2, "error": 0.6, "type": "substitution at oxygen"}, {"product": "OOCC(S)C(F)F", "reaction_energy": -48.4, "barrier": 24.4, "error": 0.6, "type": "addition"}]}